C=NCBr with 5 partners: lowest calculated barriers found (gas phase, electronic energies; relative to the pair in contact; products in contact; from a machine-learned potential, ±0.5 kcal/mol)

| partner | products | barrier (kcal/mol) | reaction energy (kcal/mol) |
|---|---|---|---|
| acetate | C=NCOC(C)=O.[Br-] | 4.3 | -24.0 |
| cyanide | C=NCC#N.[Br-] | 3.5 | -42.5 |
| acetaldehyde enolate | C=NCCC=O.[Br-] | 5.2 | -49.2 |
| methoxymethyl cation | C=O.C=[N+](C)CBr | 42.5 | -31.1 |
| azide ion | C=NCN=[N+]=[N-].[Br-] | 4.5 | -20.3 |